Calculated reactions, lowest barriers found (gas phase, no zero-point energy; products apart; closed-shell steps only; machine-learned potential, ±3 kJ/mol)

reaction, barrier, reaction energy (kJ/mol)
[BH3-]N(C#[O+])Cc1ccccc1>>[BH3-][N+]1=C[C@@H]2C=CC=C[C@H]2C1=O  260  100
[BH3-]N(C#[O+])Cc1ccccc1>>[BH3-]/[N+]([C]O)=C/c1ccccc1  377  183
C=COC(=C)SC(C)=S>>C=C=S.C=COC(C)=S  244  72
C=COC(=C)SC(C)=S>>C#C.CC(=O)SC(C)=S  249  65
C=COC(=C)SC(C)=S>>C=COC(=C)SC(=C)S  252  44
C=COC(=C)SC(C)=S>>C#CSC(C)=S.CC=O  255  91
C=COC(=C)SC(C)=S>>C#COC=C.CC(=S)S  269  194
N=C(F)[SiH](O)O>>O[SiH](O)F.[C-]#[NH+]  90  -80
N=C(F)[SiH](O)O>>NC(F)=[Si](O)O  270  178
N=C(F)[SiH](O)O>>N=C(F)[Si](=O)O.[H][H]  271  205